Calculated reactions, lowest barriers found (electronic energies, gas phase; relative to the pair in contact; products in contact; from a machine-learned potential, ±0.02 eV)

Reactions of C=[O+]C.CC(=O)OC(=O)CC1CCC1

| product | barrier (eV) | reaction energy (eV) | kind |
|---|---|---|---|
| C=O.CO/C(CC1CCC1)=[O+]\C(C)=O | 2.33 | +0.22 | substitution at carbon |
| CCC/C=C\C(OCOC)=[O+]\C(C)=O | 2.69 | -0.43 |  |